[R]C=CC(C)=O with nitrone ([3+2] cycloaddition): calculated barriers for 6 substituents R (electronic energies, gas phase; relative to separate molecules; lowest routes found; from a machine-learned potential, ±0.9 kcal/mol)

R = cyano: C=[N+](C)[O-].CC(=O)/C=C/C#N → CC(=O)[C@@H]1CN(C)O[C@H]1C#N

barrier, reaction energy (kcal/mol)
R = cyano, 6.8, -27.3
R = 4-pyridyl, 7.5, -28.0
R = H, 9.5, -28.9
R = chloromethyl, 9.6, -31.9
R = 2-oxopropyl, 10.4, -30.5
R = 2-furyl, 13.3, -23.8